Calculated start, saddle point and product (electronic energies, gas phase; from a machine-learned potential, ±2 kJ/mol)

C=C1[C@H]2C(=C=C=S)[C@@H]12 → C=C=CC=C=C=C=S

Reactant (Å):
C -1.14 2.13 -1.05
C -0.58 1.12 -0.39
C 0.66 0.64 0.20
C 0.37 -0.78 0.20
C 0.93 -1.96 0.36
C 1.45 -3.11 0.43
S 2.09 -4.55 0.51
C -0.85 -0.04 0.44
H -2.20 2.16 -1.20
H -0.53 2.92 -1.47
H 1.30 1.16 0.89
H -1.46 -0.09 1.33

Transition state (Å), 149 kJ/mol above it:
C -1.06 1.68 -1.28
C -0.76 1.06 -0.13
C 0.46 0.77 0.76
C 0.90 -0.54 0.48
C 1.14 -1.75 0.25
C 1.43 -2.98 -0.03
S 1.77 -4.46 -0.35
C -0.97 0.44 1.05
H -2.08 1.77 -1.60
H -0.28 2.12 -1.88
H 1.07 1.55 1.18
H -1.58 -0.05 1.79

Product (Å), at -77 kJ/mol:
C -1.96 2.34 -1.23
C -1.40 1.26 -0.74
C 0.58 0.13 0.10
C 1.17 -0.95 0.60
C 1.74 -1.98 1.08
C 2.33 -3.01 1.56
S 3.05 -4.26 2.15
C -0.83 0.19 -0.24
H -2.39 3.09 -0.59
H -2.00 2.50 -2.30
H 1.19 1.01 -0.06
H -1.43 -0.70 -0.08

Changing bonds at start, saddle and product (Å; atoms numbered as listed): C2-C3 1.45, 1.54, 2.43; C4-C8 1.45, 2.18, 2.45


C=NC(=C)C(P)OC → COC(P)C1=NCC1 (ring closure (ring of 4))

Reactant (Å):
C -2.48 0.29 -1.53
N -1.27 -0.08 -1.51
C -0.66 -0.26 -0.25
C -1.11 -1.13 0.66
C 0.58 0.57 -0.05
P 0.05 2.26 0.52
O 1.50 0.02 0.86
C 2.20 -1.09 0.31
H -3.04 0.51 -0.62
H -2.98 0.39 -2.49
H -1.99 -1.73 0.47
H -0.57 -1.27 1.58
H 1.05 0.71 -1.04
H -0.16 1.86 1.86
H 1.35 2.75 0.76
H 1.51 -1.90 0.04
H 2.76 -0.79 -0.58
H 2.88 -1.43 1.08

Transition state (Å), 156 kJ/mol above it:
C -2.46 -0.17 -1.18
N -1.16 0.06 -1.56
C -0.57 0.02 -0.38
C -1.36 -0.77 0.52
C 0.69 0.74 -0.06
P 0.26 2.34 0.80
O 1.58 -0.01 0.74
C 2.13 -1.11 0.02
H -2.95 0.55 -0.55
H -3.11 -0.76 -1.82
H -1.59 -1.77 0.18
H -1.34 -0.64 1.59
H 1.16 1.02 -1.02
H -0.07 1.73 2.03
H 1.58 2.63 1.20
H 1.35 -1.79 -0.32
H 2.70 -0.76 -0.84
H 2.79 -1.63 0.71

Product (Å), at 9 kJ/mol:
C -2.35 -0.43 -0.87
N -1.18 0.26 -1.49
C -0.57 0.27 -0.35
C -1.61 -0.43 0.49
C 0.78 0.82 -0.04
P 0.60 2.31 1.06
O 1.59 -0.15 0.59
C 1.96 -1.19 -0.31
H -3.26 0.18 -0.91
H -2.54 -1.40 -1.31
H -1.32 -1.41 0.88
H -2.06 0.16 1.29
H 1.22 1.16 -0.98
H 0.25 1.57 2.22
H 1.96 2.37 1.41
H 1.08 -1.74 -0.67
H 2.50 -0.79 -1.17
H 2.60 -1.87 0.24

Changing bonds at start, saddle and product (Å; atoms numbered as listed): C1-C4 2.95, 2.11, 1.55